Computed reactions, easiest found (gas phase, no zero-point energy; products apart; closed-shell steps only)

**[SiH3]CCCS**
→ CCCS[SiH3]: barrier 258 ± 2 kJ/mol; ΔE = -64 ± 1 kJ/mol
→ C=CC[SiH3].S: barrier 298 ± 2 kJ/mol; ΔE = 83 ± 1 kJ/mol  (loss of hydrogen sulfide)
→ SC1CC[SiH2]1.[H][H]: barrier 350 ± 2 kJ/mol; ΔE = 126 ± 1 kJ/mol  (loss of hydrogen)
→ [H][H].[SiH3]CCC=S: barrier 352 ± 1 kJ/mol; ΔE = 145 ± 1 kJ/mol  (loss of hydrogen)
→ C=S.CC[SiH3]: barrier 362 ± 8 kJ/mol; ΔE = 112 ± 2 kJ/mol
→ C[SiH2]CCS: barrier 475 ± 8 kJ/mol; ΔE = -42 ± 1 kJ/mol
**BC1(C)N=NCC1=O**
→ BOC1=C(C)N=NC1: barrier 36 ± 2 kJ/mol; ΔE = -114 ± 2 kJ/mol  ([1,3] shift of a group)
→ CC12[BH-]3N1[NH+]3CC2=O: barrier 107 ± 2 kJ/mol; ΔE = -80 ± 2 kJ/mol
**CCC1(CC#CS)CCC1**
→ CCC1(CC=C=S)CCC1: barrier 192 ± 3 kJ/mol; ΔE = -50 ± 3 kJ/mol